Isomers by computed energy, kcal/mol (gas phase, electronic energies; best shapes found; ±0.4 kcal/mol)

isomer,energy
C=NC1C(=C)N1C#N,0.0
C=C=CC/N=N/C#N,9.2
C=C1N=C=NN2CC12,31.8

---

isomer,energy
C=C(C)C(=S)Cl,0.0
C=C=C(Cl)SC,24.1
CSCC#CCl,30.4
C=C[C-](Cl)[S+]=C,37.2
C=C(Cl)[C]SC,48.4